Calculated barriers for different R in [R]C#C with cyanomethanide (addition) (gas phase, electronic energies; relative to the pair in contact; lowest routes found; ±0.02 eV)

R = acetyl: C#CC(C)=O.[CH2-]C#N → CC([O-])=C=CCC#N

barrier, eV
C#CCC.[CH2-]C#N → CC/[C-]=C\CC#N: 0.79
C#Cc1ccc(F)cc1.[CH2-]C#N → N#CC/C=[C-]\c1ccc(F)cc1: 0.51
C#CC=C.[CH2-]C#N → C=C/[C-]=C\CC#N: 0.50
C#CC(C)=O.[CH2-]C#N → CC([O-])=C=CCC#N: 0.18
C#CCN.[CH2-]C#N → N#CC/C=[C-]\CN: 0.41